Easiest reactions found, calculated (gas phase, no zero-point energy; products apart; closed-shell steps only)

reaction, reaction energy, barrier (kcal/mol)
C#CCC(N)(O)Cc1ccco1>>C#CCC(=O)Cc1ccco1.N  12 ± 1  43 ± 1
C#CCC(N)(O)Cc1ccco1>>C#CCC(=N)Cc1ccco1.O  16 ± 1  57 ± 1
C#CCC(N)(O)Cc1ccco1>>C#CC/C(N)=C/c1ccco1.O  11 ± 1  60 ± 1
C#CCC(N)(O)Cc1ccco1>>C#CCC(=N)O.C=C1CC=CO1  29 ± 1  61 ± 1
C#CCC(N)(O)Cc1ccco1>>C#C/C=C(/O)Cc1ccco1.N  16 ± 1  65 ± 1
C#CCC(N)(O)Cc1ccco1>>C#CC[C@]1(N)CC2=CC[C@H](O2)O1  39 ± 1  91 ± 1
C#CCC(N)(O)Cc1ccco1>>C#CCC(N)(O)/C=C1/C=CCO1  15 ± 1  92 ± 1
CCC(C)(F)CO>>CC/C(C)=C/O.F  15 ± 1  61 ± 1
CCC(C)(F)CO>>C=C(CC)CO.F  19 ± 1  61 ± 1
CCC(C)(F)CO>>C/C=C(/C)CO.F  18 ± 1  63 ± 1
CCC(C)(F)CO>>C=O.CCC(C)F  22 ± 1  99 ± 1
CCC(C)(F)CO>>C=C(F)CO.CC  29 ± 1  118 ± 1
C=NC1CSC=C(Cl)O1>>C=CN=C.O=C(Cl)C=S  25 ± 1  35 ± 1
C=NC1CSC=C(Cl)O1>>O=C(Cl)C1CN=CCS1  -21 ± 1  42 ± 1
C=NC1CSC=C(Cl)O1>>C=N[C@H]1CS[C@H]1C(=O)Cl  -4 ± 1  44 ± 1
C=NC1CSC=C(Cl)O1>>C=N[C-]1CSCC(Cl)=[O+]1  41 ± 2  59 ± 1
C=NC1CSC=C(Cl)O1>>C=NC(=C)OC(Cl)C=S  22 ± 1  84 ± 1
CC(C)(C)C(N)(O)CB(O)O>>CC(C)(C)C(=O)CB(O)O.N  6 ± 1  39 ± 1
CC(C)(C)C(N)(O)CB(O)O>>CC(C)(C)/C(O)=C/B(O)O.N  10 ± 1  57 ± 1
CC(C)(C)C(N)(O)CB(O)O>>CB(O)O.CC(C)(C)C(N)=O  0 ± 1  68 ± 1
CC(C)(C)C(N)(O)CB(O)O>>CC(C)C.NC(=O)CB(O)O  -7 ± 1  76 ± 1
CC(C)(C)C(N)(O)CB(O)O>>CC(C)C.N=C(O)CB(O)O  8 ± 1  97 ± 1